Computed reactions and their energies (electronic energies, gas phase; reactants and products apart; ±0.8 kcal/mol)

CC/C(=C(\S)[P:2](N)[NH2:3])[OH:1] → CCC(/C(S)=[P:2]\N)=[O:1].[NH3:3] (loss of ammonia): broken O1–H4, P2–N3; formed N3–H4; ΔE = 15.4 kcal/mol

C[CH2:1]/C(O)=C(\S)[P:2](N)[NH2:3] → C/[CH:1]=C(O)/C(S)=[P:2]/N.[NH3:3] (loss of ammonia): broken C1–H4, P2–N3; formed N3–H4; ΔE = 29.8 kcal/mol

NP(N)/C(=C(\O)[CH2:2][CH3:1])[SH:3] → NP(N)C(C(O)=[CH2:2])=[S:3].[CH4:1] (loss of methane): broken C1–C2, S3–H4; formed C1–H4; ΔE = 17.4 kcal/mol

---

C=C(C)[NH:2][N+]#[C-:1].CN(CO)[CH:4]=[CH2:3] → C=C(C)[N-:2][N+]#[C:1][CH2:3][CH2:4]N(C)CO (addition): broken N2–H5; formed C1–C3, H5–C4; ΔE = -13.0 kcal/mol

---

CC[C@:1]12NS[C@:3](C#N)([CH2:2]1)[C:4]2=O → CC[C:1]1=[C:4]([O-])[CH2:2][C:3](C#N)=[S+]N1 (rearrangement): broken C1–C2, C3–C4; formed C2–C4; ΔE = 6.2 kcal/mol

CC[C@:1]12NS[C@:3](C#N)([CH2:2]1)[C:4]2=O → CC[C:1]1=[NH+]S[C:3](C#N)=[C:4]([O-])[CH2:2]1 (rearrangement): broken C1–C4, C2–C3; formed C2–C4; ΔE = -5.7 kcal/mol

CC[C@@:1]12C[C@@:2](C#N)([S:3][NH:4]1)[C:5]2=O → CC[C:1](C[C:2](C#N)=[S:3])=[NH:4].[O+]#[C-:5] (loss of carbon monoxide): broken C1–C5, C2–C5, S3–N4; ΔE = -11.2 kcal/mol

CC[C@@]12C[C@@](C#N)(S[NH:1]1)[C:2]2=[O:3] → CC[C@@]12C[C@@]3(C#N)S[N:1]1[C@@:2]23[OH:3] (rearrangement): broken N1–H4; formed N1–C2, O3–H4; ΔE = 28.8 kcal/mol

---

C[C@@]1(Cl)O[C@@H]1[SH:1].N/C=C/[N+]#[C-:2] → C[C@@]1(Cl)O[C@@H]1[S:1]/[CH:2]=N\C=C\N (addition): broken S1–H3; formed S1–C2, H3–C2; ΔE = -24.7 kcal/mol

C[C@@]1(Cl)O[C@@H]1[SH:1].N/[CH:2]=C/[N+]#[C-:3] → C[C@@]1(Cl)O[C@@H]1[S:1][C:3]/N=C\[CH2:2]N (addition): broken S1–H4; formed S1–C3, H4–C2; ΔE = 4.1 kcal/mol